[R]C(Cl)C[S-]: calculated barriers for 9 substituents R (gas phase, electronic energies; products in contact; lowest routes found)

R = 4-methoxyphenyl: COc1ccc(C(Cl)C[S-])cc1 → C=C(Cl)c1ccc(OC)cc1.[SH-]

R,barrier / kcal/mol,reaction energy / kcal/mol
2-thienyl,38.6 ± 0.6,11.9 ± 0.6
phenyl,38.8 ± 0.7,11.5 ± 0.7
vinyl,39.8 ± 0.4,12.7 ± 0.4
isopropenyl,40.4 ± 0.5,14.2 ± 0.5
4-methoxyphenyl,41.4 ± 0.8,12.3 ± 0.8
2-furyl,42.7 ± 0.7,13.4 ± 0.6
dihydroxyboryl,44.9 ± 0.5,13.0 ± 0.5
4-aminophenyl,46.3 ± 0.8,10.7 ± 0.8
trimethylsilyl,46.8 ± 0.6,15.5 ± 0.6